Calculated reactions, lowest barriers found (gas phase, no zero-point energy; reactants and products apart; closed-shell steps only)

**C/N=c1/oc(Cl)cs1.ClC1=CCC1**

| product | barrier (kJ/mol) | reaction energy (kJ/mol) |
|---|---|---|
| C=N[C@]1([C@H]2CC[C@@H]2Cl)OC(Cl)=CS1 | 152 ± 4 | -87 ± 4 |
| C=NC1(C2(Cl)CCC2)OC(Cl)=CS1 | 165 ± 4 | -77 ± 4 |
| CN[C@]1([C@@H]2CC=C2Cl)OC(Cl)=CS1 | 171 ± 4 | -51 ± 4 |
| CN[C@]1([C@]2(Cl)C=CC2)OC(Cl)=CS1 | 193 ± 4 | -41 ± 4 |

**C[C@]1(Br)COC[C@H]1O**

| product | barrier (kJ/mol) | reaction energy (kJ/mol) |
|---|---|---|
| Br.CC1COCC1=O | 200 ± 2 | 34 ± 2 |
| Br.CC1=COCC1O | 234 ± 2 | 69 ± 2 |
| Br.C=C1COCC1O | 235 ± 2 | 103 ± 2 |
| C[C@H]1[C@@H](Br)OC[C@H]1O | 275 ± 3 | -3 ± 2 |
| CC(Br)COCC=O | 380 ± 2 | 45 ± 2 |
| COCC(C)(Br)C=O | 383 ± 2 | 41 ± 2 |
| C[C@H]1COC[C@@]1(O)Br | 467 ± 2 | 0 ± 2 |

**C=CC=C.NCO**

| product | barrier (kJ/mol) | reaction energy (kJ/mol) |
|---|---|---|
| C/C=C\CC(N)O | 216 ± 9 | -106 ± 2 |
| C/C=C\COCN | 218 ± 2 | -49 ± 2 |
| C=CC(C)OCN | 223 ± 2 | -54 ± 2 |
| C=CC(C)NCO | 254 ± 2 | -69 ± 2 |
| C/C=C/CNCO | 264 ± 2 | -66 ± 2 |

**C=CC(=C)C.OCF**

| product | barrier (kJ/mol) | reaction energy (kJ/mol) |
|---|---|---|
| C=C(C)C(C)OCF | 188 ± 2 | -73 ± 2 |
| CC(C)=CCC(O)F | 218 ± 9 | -129 ± 2 |
| C=CC(C)(C)C(O)F | 221 ± 9 | -113 ± 2 |
| C/C=C(/C)CC(O)F | 236 ± 9 | -127 ± 2 |
| C=CC(C)COCF | 237 ± 2 | -55 ± 2 |

**C=NC1(CF)CCC1**

| product | barrier (kJ/mol) | reaction energy (kJ/mol) |
|---|---|---|
| C=N/C(=C/F)CCC | 261 ± 9 | -12 ± 2 |
| C=NC1(F)CCCC1 | 274 ± 2 | -110 ± 2 |
| [CH]NC1(CF)CCC1 | 351 ± 2 | 153 ± 2 |

**C[C@]1(N)O[C@@H](Cl)[C@]1(F)Br**

| product | barrier (kJ/mol) | reaction energy (kJ/mol) |
|---|---|---|
| CC(=N)C(F)(Br)C=O.Cl | 74 ± 3 | 26 ± 3 |
| C[C@@](N)(Br)[C@]1(F)O[C@H]1Cl | 146 ± 3 | 12 ± 3 |
| C[C@]1(N)O[C@]1(F)[C@@H](Cl)Br | 258 ± 3 | 13 ± 3 |

**C#N.NC(=O)CO**

| product | barrier (kJ/mol) | reaction energy (kJ/mol) |
|---|---|---|
| N=COC(=N)CO | 126 ± 2 | 30 ± 2 |
| N=CNC(=O)CO | 290 ± 2 | -37 ± 2 |

**C/C=C/OCCBr**

| product | barrier (kJ/mol) | reaction energy (kJ/mol) |
|---|---|---|
| C=CBr.CCC=O | 213 ± 2 | 39 ± 2 |
| C=C.CC(Br)C=O | 265 ± 9 | 39 ± 2 |
| Br.C=CO/C=C/C | 265 ± 2 | 82 ± 2 |
| Br.CC1=COCC1 | 282 ± 2 | 8 ± 2 |
| C#CC.OCCBr | 347 ± 2 | 119 ± 2 |